Computed reactions, easiest found (electronic energies, gas phase; products apart, ions in contact; closed-shell steps only; machine-learned potential)

reaction, reaction energy, barrier (kcal/mol)
O=C(N[SiH3])Nc1ccc(F)cc1 >> O/C(=N/[SiH3])Nc1ccc(F)cc1  15.9 ± 0.8  45.9 ± 0.8
O=C(N[SiH3])Nc1ccc(F)cc1 >> N[SiH3].O=C=Nc1ccc(F)cc1  25.0 ± 0.8  51.5 ± 0.8
O=C(N[SiH3])Nc1ccc(F)cc1 >> Nc1ccc(F)cc1.O=C=N[SiH3]  13.1 ± 0.8  52.2 ± 0.8
O=C(N[SiH3])Nc1ccc(F)cc1 >> O=C1N[SiH2]C2C=C(CC=C2F)N1  30.4 ± 0.9  65.5 ± 0.8
O=C(N[SiH3])Nc1ccc(F)cc1 >> N=C1C=CC(F)=CC1.O=C=N[SiH3]  40.0 ± 0.8  73.6 ± 0.8
O=C(N[SiH3])Nc1ccc(F)cc1 >> O=C(/N=C1\C=CC(F)=CC1)N[SiH3]  29.4 ± 0.8  79.6 ± 0.8
O=C(N[SiH3])Nc1ccc(F)cc1 >> O=C(/N=C1/C=CC(F)=CC1)N[SiH3]  27.8 ± 0.8  80.2 ± 0.9
O=C(N[SiH3])Nc1ccc(F)cc1 >> FC1=C[C@H]2O[C@H](N[SiH3])N=C2C=C1  51.7 ± 0.8  110.5 ± 2.2
O=CNC(=O)NC(=O)O >> N=C(O)O.O=C=NC=O  40.1 ± 0.6  38.1 ± 0.6
O=CNC(=O)NC(=O)O >> O=C/N=C(/O)NC(=O)O  13.9 ± 0.6  42.9 ± 0.6
O=CNC(=O)NC(=O)O >> O=CN/C(O)=N\C(=O)O  13.2 ± 0.6  43.3 ± 0.7
O=CNC(=O)NC(=O)O >> O=C(O)NC(=O)/N=C/O  11.5 ± 0.6  47.4 ± 0.6
CONC(=O)NC(F)F >> CO/N=C(/O)NC(F)F  10.4 ± 0.6  47.2 ± 0.6
CONC(=O)NC(F)F >> CON/C(O)=N\C(F)F  17.2 ± 0.6  51.3 ± 0.7
CONC(=O)NC(F)F >> CON=C=O.NC(F)F  32.6 ± 0.6  54.8 ± 0.6
CONC(=O)NC(F)F >> C=O.N=C(O)NC(F)F  -9.3 ± 0.6  55.3 ± 0.6
CONC(=O)NC(F)F >> CONC(=O)/N=C/F.F  22.3 ± 0.6  60.5 ± 0.7
CONC(=O)NC(F)F >> CONC(=O)F.N=CF  24.2 ± 0.6  72.2 ± 0.6
CONC(=O)NC(F)F >> CONC(=N)OC(F)F  18.2 ± 0.6  85.8 ± 0.6
CCC/C(O)=C/F >> C=C.C=C(O)CF  27.6 ± 0.5  61.0 ± 0.5
CCC/C(O)=C/F >> CCCC=C=O.F  6.0 ± 0.5  64.3 ± 0.5
CCC/C(O)=C/F >> CC1CC(=O)C1.F  3.2 ± 0.5  68.7 ± 0.5
CCC/C(O)=C/F >> CCC=C=CF.O  31.8 ± 0.5  89.2 ± 0.5
CCC/C(O)=C/F >> CCC.O=C=CF  33.6 ± 0.5  98.1 ± 0.5
CC#CC=C=CO >> C/C=C1C=C\1C=O  5.0 ± 0.3  44.1 ± 0.3
CC#CC=C=CO >> CC#C/C=C\C=O  -26.2 ± 0.3  46.3 ± 0.3
CC#CC=C=CO >> CC#C/C=C\[C]O  29.0 ± 0.3  60.8 ± 0.3
CC#CC=C=CO >> C=C=C=C/C=C\O  -11.0 ± 0.3  63.0 ± 0.3
CC#CC=C=CO >> CC=C=CC#CO  9.2 ± 0.3  67.8 ± 0.3
CNC(N)(Cl)CCO >> CNC(=[NH2+])CCO.[Cl-]  -9.9 ± 0.6  5.3 ± 0.6
CNC(N)(Cl)CCO >> CNC(=N)CCO.Cl  5.2 ± 0.6  50.4 ± 0.6
CNC(N)(Cl)CCO >> CN/C(N)=C/CO.Cl  15.9 ± 0.6  77.1 ± 0.6
CNC(CS)C(C)C >> CC(C)/C=C\S.CN  16.5 ± 0.6  62.3 ± 0.6
CNC(CS)C(C)C >> CC(C)/C=C/S.CN  16.8 ± 0.6  66.3 ± 0.6
CNC(CS)C(C)C >> C=C(NC)C(C)C.S  12.3 ± 0.6  76.0 ± 0.6
CNC(CS)C(C)C >> C=S.CNCC(C)C  27.0 ± 0.6  81.8 ± 0.6
CNC(CS)C(C)C >> C/N=C\CS.CCC  19.0 ± 0.6  105.4 ± 0.6
COC(=O)NC(=O)NCC(C)=O >> COC(=O)/N=C(/O)NCC(C)=O  15.3 ± 0.8  43.4 ± 0.9
COC(=O)NC(=O)NCC(C)=O >> CC(=O)CNC(=O)N=C=O.CO  29.9 ± 0.8  62.3 ± 0.8
COC(=O)NC(=O)NCC(C)=O >> COC(=O)NC(=O)N/C=C(\C)O  22.1 ± 0.8  76.6 ± 0.8
COC(=O)NC(=O)NCC(C)=O >> C.C=NC(=O)NC(=O)OC.[C-]#[O+]  40.4 ± 0.8  88.3 ± 0.8